Loss of ethanol, calculated barrier (gas phase, no zero-point energy; closed-shell steps only; ±0.02 eV)

(barrier; eV)
CCOC(=S)S → CCO.S=C=S: 1.72
C/C=C(/CC)COCC → C=CC(=C)CC.CCO: 2.90
N=C(C(N)=S)C(O)CCO → CCO.N=C(C=O)C(N)=S: 3.97
CCN(C)C(N)O → C/N=C\N.CCO: 4.40